Addition, calculated barrier and reaction energy (gas phase, electronic energies; relative to separate molecules; closed-shell steps only; from a machine-learned potential, ±4 kJ/mol)

(barrier, reaction energy; kJ/mol)
C=CC1(N)OS1.C=N/C=N/CN → C=N[C@@H](/N=C/N)[C@H](C)[C@]1(N)OS1: 126, -157
C=CC1(N)OS1.C=N/C=N/CN → NCN=C=NCCCC1(N)OS1: 128, -132
C=C(P)CO.O=NS → O/C=C(\P)CONS: 129, -59
CC(S)C(=N)S.NC1=CCC1F → C[C@@H](S)[C@@](N)(S)[C@H]1C[C@H](F)C1=N: 127, -82
CSC1CC1=N.OC1=C(S)CC1 → CS[C@@H]1C[C@@]1(N)[C@@]1(S)CC=C1O: 119, -149
C=C(N)CSC.C=C1CC(=O)S1 → C=C1CC(O)(CC(=N)CSC)S1: 87, -50
CC=C1CSC1.CNC(S)C=O → CCC1(N(C)C(S)C=O)CSC1: 260, -69
C/N=C(/C)C1=COO1.O[C@@]1(S)C[C@H]1Cl → CN[C@](C)(S[C@]1(O)C[C@H]1Cl)C1=COO1: 91, -56
C=C/N=C/CF.O=c1cno[nH]1 → C/C=N/C(CF)Oc1cnon1: 99, -119